Calculated reactions (gas phase, no zero-point energy; ±2 kJ/mol)

From C=C(C)/C=C/C(OC(C)=O)=[O+]/C

| product | barrier (kJ/mol) |
|---|---|
| C=C(C)C1C=C(OC)OC(C)=[O+]1 | 88 |
| C=C(C)/C=C/C(OC(=C)O)=[O+]/C | 339 |